Partners for C=C/C=C/S(C)(=O)=O: lowest calculated barriers found (gas phase, electronic energies; relative to separate molecules; ±3 kJ/mol)

- hydrogen fluoride → C=CC(F)C=S(C)(=O)O (barrier 154 kJ/mol, reaction energy 139 kJ/mol)
- water → C=CC(O)C=S(C)(=O)O (barrier 154 kJ/mol, reaction energy 134 kJ/mol)
- ethanol → C=CC(C=S(C)(=O)O)OCC (barrier 159 kJ/mol, reaction energy 125 kJ/mol)
- hydrogen bromide → CS(=O)(=O)C/C=C/CBr (barrier 158 kJ/mol, reaction energy -84 kJ/mol)
- ozone → C=C[C@@H]1OOO[C@H]1S(C)(=O)=O (barrier 34 kJ/mol, reaction energy -209 kJ/mol)
- phosphaethene → C=PCC/C=C/S(C)(=O)=O (barrier 108 kJ/mol, reaction energy -101 kJ/mol)
- hydrazoic acid → CS(=O)(=O)/C=C/C1CNN=N1 (barrier 85 kJ/mol, reaction energy -85 kJ/mol)